Isomers, calculated energies in kJ/mol (gas phase, electronic energies; best shapes found)

CCO[C@@H]1CCNS[C@H]1C=O < CCO[C@@H]1CCN2S[C@H]1[C@@H]2O < CCOC(/C=C\O)CCN=S
0, 68 ± 3, 143 ± 9

C/C=C(/COC)C(=O)CC < COCOC1=CC(C)CC1 < CC=C=C(CC)OCOC
0, 4 ± 2, 119 ± 2